Calculated reactions (electronic energies, gas phase; reactants and products apart; machine-learned potential)

reactant: COCC(CF)(C[NH2:1])[C:2](=O)[Br:3]
product: COCC1(CF)C[NH:1][C:2]1=O.[BrH:3]
bonds: broken N1–H4, C2–Br3; formed N1–C2, Br3–H4
barrier: 1.03 ± 0.03 eV
reaction energy: +0.61 ± 0.03 eV

reactant: COCC(CF)(C[NH2:1])[C:2](Br)=[O:3]
product: COC[C@@]1(CF)C[NH:1][C@:2]1(Br)[OH:3]
bonds: broken N1–H4; formed N1–C2, O3–H4
barrier: 2.40 ± 0.03 eV
reaction energy: +0.77 ± 0.03 eV

reactant: NCC(CF)(CO[CH3:1])[C:2](Br)=[O:3]
product: NC[C@]1(CF)CO[CH2:1][C@:2]1(Br)[OH:3]
bonds: broken C1–H4; formed C1–C2, O3–H4
barrier: 3.77 ± 0.03 eV
reaction energy: +0.04 ± 0.03 eV

reactant: COC[C:1](CF)(C(=O)Br)[CH2:2][NH2:3]
product: COC[CH:1](CF)C(=O)Br.[CH2:2]=[NH:3]
bonds: broken C1–C2, N3–H4; formed C1–H4
barrier: 4.60 ± 0.04 eV
reaction energy: +1.08 ± 0.03 eV


reactant: N#CC1=N[O:1][O:2]1
product: N#CC(N=[O:1])=[O:2]
bonds: broken O1–O2
barrier: 0.70 ± 0.09 eV
reaction energy: -2.00 ± 0.09 eV


reactant: COCOCC([CH3:1])=[O:2].CO[CH:4]=[CH2:3]
product: COCOCC(=[CH2:1])[O:2][CH:4](OC)[CH3:3]
bonds: broken C1–H5; formed O2–C4, H5–C3
barrier: 1.70 ± 0.02 eV
reaction energy: -0.31 ± 0.02 eV

reactant: CC(=O)COC[O:2][CH3:1].CO[CH:4]=[CH2:3]
product: CO[CH:4]([O:2]COCC(C)=O)[CH2:3][CH3:1]
bonds: broken C1–O2; formed C1–C3, O2–C4
barrier: 3.75 ± 0.02 eV
reaction energy: -1.19 ± 0.02 eV


reactant: O=C[CH2:2]/C=[CH:1]/C[CH:3]=[CH2:4]
product: O=C/[CH:2]=C\[C@H:1]1C[C@H:3]1[CH3:4]
bonds: broken C2–H5; formed C1–C3, C4–H5
barrier: 2.30 ± 0.01 eV
reaction energy: +0.09 ± 0.01 eV

reactant: C=C[CH2:4]/C=[CH:1]/C[CH:2]=[O:3]
product: C=C/[CH:4]=C/[C@@H:1]1C[C@@H:2]1[OH:3]
bonds: broken C4–H5; formed C1–C2, O3–H5
barrier: 2.38 ± 0.01 eV
reaction energy: +0.52 ± 0.01 eV

reactant: C=C[CH2:4]/C=[CH:1]/C[CH:2]=[O:3]
product: C=C/[CH:4]=C\[C@H:1]1C[C@H:2]1[OH:3]
bonds: broken C4–H5; formed C1–C2, O3–H5
barrier: 2.38 ± 0.01 eV
reaction energy: +0.57 ± 0.01 eV

reactant: C=CC/[CH:1]=C/[CH2:2][CH:3]=[O:4]
product: C=CC[CH:1]1C=[CH:2][CH2:3][O:4]1
bonds: broken C2–H5; formed C1–O4, C3–H5
barrier: 2.82 ± 0.01 eV
reaction energy: +0.01 ± 0.01 eV

reactant: O=CC/[CH:2]=[CH:1]/C[CH:3]=[CH2:4]
product: O=CC[C@@H:2]1[C@H:1]2C[C@H:3]2[CH2:4]1
bonds: formed C1–C3, C2–C4
barrier: 2.84 ± 0.09 eV
reaction energy: +0.45 ± 0.01 eV

reactant: O=CC/[CH:1]=C/[CH2:2][CH:3]=[CH2:4]
product: O=CC[CH2:1]C=[CH2:2].[CH:3]#[CH:4]
bonds: broken C2–C3, C4–H5; formed C1–H5
barrier: 3.14 ± 0.02 eV
reaction energy: +1.68 ± 0.01 eV